Computed reactions and their energies (gas phase, electronic energies; reactants and products apart; closed-shell steps only)

From OC(Cl)C1=C(S)CCC1
→ Cl.O/C=C1/CCCC1=S: ΔE 3.4 ± 0.6 kcal/mol  (loss of hydrogen chloride)
→ Cl.O=CC1=C(S)CCC1: ΔE 5.8 ± 0.6 kcal/mol  (loss of hydrogen chloride)
→ O.S=C1CCC/C1=C\Cl: ΔE 10.0 ± 0.6 kcal/mol  (loss of water)
→ O.S=C1CCC/C1=C/Cl: ΔE 14.6 ± 0.6 kcal/mol  (loss of water)
→ O[C@H](Cl)[C@H]1CCCC1=S: ΔE -2.1 ± 0.6 kcal/mol
→ O.SC1=CCC/C1=C/Cl: ΔE 15.9 ± 0.6 kcal/mol  (loss of water)

* * *

From O=[N+]([O-])c1ccc(Oc2ccccc2)cc1
→ O=NOc1ccc(Oc2ccccc2)cc1: ΔE 3.2 ± 1.1 kcal/mol  ([1,2] shift of a group)

* * *

From C=C(Cl)C(N)(O)/C=C\C
→ C=C(Cl)C(=O)/C=C\C.N: ΔE 5.3 ± 0.6 kcal/mol  (loss of ammonia)
→ C[C@H]1C[C@]2(Cl)[C@H]1[C@]2(N)O: ΔE 11.2 ± 0.6 kcal/mol
→ C/C=C\C(N)=O.C=CCl: ΔE -3.1 ± 0.6 kcal/mol
→ C=C(Cl)C(=N)/C=C\C.O: ΔE 7.8 ± 0.6 kcal/mol  (loss of water)
→ C=C/C=C(/N)O.C=CCl: ΔE 17.1 ± 0.6 kcal/mol
→ C/C=C\[C@]1(N)O[C@]1(C)Cl: ΔE 4.2 ± 0.6 kcal/mol
→ C#CCl.CC/C=C(/N)O: ΔE 41.9 ± 0.6 kcal/mol

* * *

From C=C(OC)C(C)(N)C=O
→ C=C(OC)C(O)C(C)=N: ΔE 0.2 ± 0.6 kcal/mol
→ CO/C(CC=O)=C(/C)N: ΔE -0.3 ± 0.6 kcal/mol  ([1,3] shift of a group)
→ C=C(OC)[C@]1(C)N[C@H]1O: ΔE 17.1 ± 0.6 kcal/mol

* * *

From OC1=NSCC1.S=c1occs1
→ O=C1CCSN1C1(S)OC=CS1: ΔE -2.6 ± 0.9 kcal/mol  (addition)
→ SC1(OC2=NSCC2)OC=CS1: ΔE 6.1 ± 0.9 kcal/mol  (addition)
→ OC1=CCSN1C1(S)OC=CS1: ΔE 18.4 ± 0.9 kcal/mol  (addition)
→ OC1=CCSN1C1CSC(=S)O1: ΔE -0.2 ± 0.8 kcal/mol  (addition)

* * *

From C/C(=C\N(C)P)C(C)S
→ C[C@H]1S[C@@]1(C)CN(C)P: ΔE -3.5 ± 0.6 kcal/mol

* * *

From NN(C(=O)S)C1ON(CO)S1
→ NN(C=O)C(=O)S.OCN=S: ΔE -22.7 ± 2.1 kcal/mol  (retro-[2+2] cycloaddition)
→ NN(C(O)=S)C1ON(CO)S1: ΔE 7.4 ± 0.8 kcal/mol  ([1,3] hydrogen shift)
→ NN(C=S)C(=O)S.O=NCO: ΔE 4.3 ± 0.8 kcal/mol  (retro-[2+2] cycloaddition)

* * *

From O=NOc1ccc([N+](=O)[O-])cc1
→ O=NOC1=CC2O[N+]([O-])=C2C=C1: ΔE 55.9 ± 0.9 kcal/mol  (ring closure (ring of 4))
→ O=NOc1ccc(ON=O)cc1: ΔE 2.0 ± 0.8 kcal/mol  ([1,2] shift of a group)
→ O=NO[C@]12C=CC3=[N+]([O-])O[C@H]1[C@@H]32: ΔE 92.5 ± 0.9 kcal/mol